Calculated barriers for different R in [R]CC(=O)SC with dimethylamine (addition) (gas phase, no zero-point energy; relative to separate molecules; lowest routes found; from a machine-learned potential, ±0.8 kcal/mol)

R = trifluoromethyl: CNC.CSC(=O)CC(F)(F)F → CSC(O)(CC(F)(F)F)N(C)C

| R | barrier (kcal/mol) | reaction energy (kcal/mol) |
|---|---|---|
| trifluoromethyl | 32.8 | -2.5 |
| hydroxy | 28.6 | -1.3 |
| dimethylamino | 38.0 | -1.0 |
| H | 32.4 | -0.8 |
| cyano | 31.6 | -3.6 |
| methylsulfinyl | 36.4 | -5.5 |
| trifluoromethoxy | 29.6 | -4.7 |